[3+2] cycloaddition: 10 computed examples (gas phase, electronic energies; relative to the pair in contact; ±0.03 eV)

barrier, reaction energy in eV
NCC(N)=O.[N-]=[N+]=[N-]>>NCC1(N)[N-]N=NO1  2.07  1.90
O=C/C=C/CCl.[N-]=[N+]=[N-]>>O=C[C@H]1N=N[N-][C@@H]1CCl  0.61  -0.10
C=CC=O.[N-]=[N+]=[N-]>>O=CC1CN=N[N-]1  0.65  -0.04
N#CCN.[N-]=[N+]=[N-]>>NCc1nn[n-]n1  1.33  -0.76
CC(=O)OCN.[N-]=[N+]=[N-]>>CC1(OCN)N=N[N-]O1  1.63  1.45
C=CC=O.[N-]=[N+]=[N-]>>O=CC1C[N-]N=N1  0.60  -0.04
C=C/C=C\C=O.[N-]=[N+]=[N-]>>C=C[C@H]1N=N[N-][C@H]1C=O  0.70  -0.19
CC(=O)C/C=C\C=O.[N-]=[N+]=[N-]>>CC(=O)C[C@H]1[N-]N=N[C@H]1C=O  0.71  0.00
O=C/C=C/c1ccco1.[N-]=[N+]=[N-]>>C(=C\C1[N-]N=NO1)/c1ccco1  1.32  1.23
C=C/C=C/C=O.[N-]=[N+]=[N-]>>C=C[C@H]1[N-]N=N[C@@H]1C=O  0.69  0.02